Loss of methane, calculated (electronic energies, gas phase; products apart, ions in contact; closed-shell steps only)

reaction energy, barrier in kJ/mol
CC1NC=NC1(C)C | C.CC1=NC=NC1C | 55 ± 2 | 332 ± 2
CC[C@@H](O)[C@H](C)NC | C.CCC(O)/C=N\C | 88 ± 2 | 363 ± 9
CC(=C=N)C(C)CO | C.C/C(C#N)=C\CO | -21 ± 2 | 342 ± 2
CO[SiH](N)N=O | C.N[Si](=O)N=O | 64 ± 9 | 340 ± 9
C[SiH](O)CO | C.O=[SiH]CO | 176 ± 2 | 284 ± 2
CC[C@@]1(C)CCCC[C@@H]1N | C.C/C=C1/CCCCC1N | 78 ± 3 | 397 ± 9
C/C=C(\SC)SC=S | C.C=CC(=S)SC=S | 60 ± 2 | 286 ± 2
C[C@@]1(O)CO[C@@H](F)O1 | C.O=C1COC(F)O1 | 17 ± 2 | 367 ± 3
CO/C=N\C(C)CCBS | C.C/C(CCBS)=N/C=O | -13 ± 3 | 299 ± 3
C[C@@H](Cl)[C@@]1(C)CN1 | C.CC(Cl)C1=NC1 | 122 ± 2 | 447 ± 2
CC(C)(C)[NH+]1CC1[SiH3] | C.CC(C)=[N+]1CC1[SiH3] | 76 ± 2 | 344 ± 2
CCOCCSC(C)O | C.CCOCCSC=O | 25 ± 3 | 377 ± 3